[R]C(NC#CC)C(=O)O ([1,3] hydrogen shift): calculated barriers for 5 substituents R (gas phase, electronic energies; closed-shell steps only; lowest routes found; from a machine-learned potential, ±0.7 kcal/mol)

R = isopropyl: CC#CNC(C(=O)O)C(C)C → CC#CNC(=C(O)O)C(C)C

| R | barrier (kcal/mol) | reaction energy (kcal/mol) |
|---|---|---|
| methylthio | 73.0 | 19.4 |
| trifluoromethyl | 73.3 | 20.1 |
| H | 74.7 | 22.9 |
| chloro | 77.8 | 22.9 |
| isopropyl | 78.9 | 24.5 |